Computed activation energies (gas phase, electronic energies; relative to separate molecules; closed-shell steps only; machine-learned potential, ±0.6 kcal/mol)

reaction, barrier (kcal/mol)
C/C=C/C1CCCN=N1 >> C=C.C=N/N=C/C=C/C  58.0
C/C=C/C1CCCN=N1 >> CC=C=CCCCN=N  67.6
C/C=C/C1CCCN=N1 >> C[C@@H]1C[C@@H]2CC[C@H]1N=N2  87.0
C/C=C/C1CCCN=N1 >> C/C=C/C=N\N=C/CC  110.0
NC(F)=C=C/C(O)=N\S >> N/C(F)=C\C=C(\O)N=S  14.7
NC(F)=C=C/C(O)=N\S >> N/C(F)=C1\C=C(O)[N-][SH+]1  19.3
NC(F)=C=C/C(O)=N\S >> [NH2+]=C(F)/C=C/C([O-])=N\S  33.3
NC(F)=C=C/C(O)=N\S >> NC(F)=C=CC(=O)NS  35.6
NC(F)=C=C/C(O)=N\S >> F.N=C=C=C/C(O)=N\S  56.2
NCCC(=O)F.O >> F.NCCC(=O)O  33.2
NCCC(=O)F.O >> NCCC(O)(O)F  42.9
C#CCCC(=O)F.Cl >> C#CCCC(=O)Cl.F  28.6
C#CCCC(=O)F.Cl >> C#CCCC(O)(F)Cl  34.6
C#CCCC(=O)F.Cl >> C=C(Cl)CCC(=O)F  38.8
C#CCCC(=O)F.Cl >> O=C(F)CC/C=C/Cl  47.6
CNC1=CCC(C)=C1 >> CNC1=CC(C)C=C1  32.2
CNC1=CCC(C)=C1 >> CNC1=CC(C)=CC1  35.8
CNC1=CCC(C)=C1 >> C=C1C=C(NC)CC1  76.8
CNC1=CCC(C)=C1 >> C=[NH+][C-]1C=C(C)CC1  77.9
C=C/C=C\OC.CC(=O)CC(=O)F >> CO[C@@H]1C=CCO[C@]1(C)CC(=O)F  36.2